Easiest reactions found, calculated (gas phase, no zero-point energy; relative to separate molecules; products apart, ions in contact; closed-shell steps only)

Reactant: C=CO[SiH3].CP1NCC1O
Product: C=CO[SiH2]OC1CNP1C.[H][H]
Barrier: 29.8 ± 0.7 kcal/mol
Reaction energy: -22.9 ± 0.7 kcal/mol

Reactant: C=CO[SiH3].CP1NCC1O
Product: C[C@@H](O[SiH3])O[C@@H]1CNP1C
Barrier: 45.1 ± 0.7 kcal/mol
Reaction energy: -23.7 ± 0.7 kcal/mol

* * *

Reactant: CON(C)P1C=CC1
Product: C=C/C=P/N(C)OC
Barrier: 19.6 ± 0.6 kcal/mol
Reaction energy: 1.0 ± 0.6 kcal/mol

* * *

Reactant: COC#CC(=C=NO)CF
Product: COC#C/C(=C/N=O)CF
Barrier: 55.5 ± 0.7 kcal/mol
Reaction energy: -5.1 ± 0.7 kcal/mol

* * *

Reactant: C=CCO/C(C)=C/OCP
Product: C=CCC(OCP)C(C)=O
Barrier: 26.9 ± 0.7 kcal/mol
Reaction energy: -22.6 ± 0.7 kcal/mol

Reactant: C=CCO/C(C)=C/OCP
Product: C=CCOC(C)C=O.C=P
Barrier: 38.1 ± 0.7 kcal/mol
Reaction energy: 5.5 ± 0.7 kcal/mol

Reactant: C=CCO/C(C)=C/OCP
Product: C=CCO/C(C)=C/O.C=P
Barrier: 50.4 ± 0.7 kcal/mol
Reaction energy: 13.3 ± 0.7 kcal/mol

Reactant: C=CCO/C(C)=C/OCP
Product: C=C[CH-]/[O+]=C(/C)COCP
Barrier: 52.6 ± 0.7 kcal/mol
Reaction energy: 36.8 ± 0.7 kcal/mol

Reactant: C=CCO/C(C)=C/OCP
Product: C=C=C.CC(=O)COCP
Barrier: 56.9 ± 0.7 kcal/mol
Reaction energy: 14.1 ± 0.7 kcal/mol

* * *

Reactant: ON1C[C@@H]2CC[C@@]1(Cl)C2
Product: Cl[C@@]12CC[C@@H](C=N1)C2.O
Barrier: 57.3 ± 0.6 kcal/mol
Reaction energy: -22.7 ± 0.6 kcal/mol

Reactant: ON1C[C@@H]2CC[C@@]1(Cl)C2
Product: O[N+]1=C2CCC(C2)C1.[Cl-]
Barrier: 86.3 ± 0.6 kcal/mol
Reaction energy: 84.8 ± 0.6 kcal/mol

Reactant: ON1C[C@@H]2CC[C@@]1(Cl)C2
Product: O=NC[C@@H]1CC[C@@H](Cl)C1
Barrier: 97.6 ± 0.7 kcal/mol
Reaction energy: 13.8 ± 0.6 kcal/mol

Reactant: ON1C[C@@H]2CC[C@@]1(Cl)C2
Product: C[C@@H]1CC[C@](Cl)(N=O)C1
Barrier: 100.8 ± 0.6 kcal/mol
Reaction energy: 11.9 ± 0.6 kcal/mol

* * *

Reactant: NC(=O)CON=O
Product: N=O.NC(=O)C=O
Barrier: 39.7 ± 0.5 kcal/mol
Reaction energy: 14.1 ± 0.5 kcal/mol

Reactant: NC(=O)CON=O
Product: O=NNC(=O)CO
Barrier: 46.9 ± 0.6 kcal/mol
Reaction energy: -1.6 ± 0.5 kcal/mol

Reactant: NC(=O)CON=O
Product: N=C(O)CON=O
Barrier: 50.3 ± 0.5 kcal/mol
Reaction energy: 11.9 ± 0.5 kcal/mol

Reactant: NC(=O)CON=O
Product: NC1(ON=O)CO1
Barrier: 50.9 ± 0.6 kcal/mol
Reaction energy: 37.0 ± 0.5 kcal/mol

Reactant: NC(=O)CON=O
Product: N/C(O)=C\ON=O
Barrier: 66.7 ± 0.5 kcal/mol
Reaction energy: 24.5 ± 0.5 kcal/mol

* * *

Reactant: C/C=C1/CN1N.CC(=N)/C=C/F
Product: C/C=C1/[C@@H]([C@@H](F)/C=C(/C)N)N1N
Barrier: 48.8 ± 0.8 kcal/mol
Reaction energy: -25.6 ± 0.8 kcal/mol

* * *

Reactant: CC(C)OC(N)(O)C(C)C
Product: CC(C)C(=N)O.CC(C)O
Barrier: 49.7 ± 0.7 kcal/mol
Reaction energy: 9.3 ± 0.7 kcal/mol

Reactant: CC(C)OC(N)(O)C(C)C
Product: CC(C)OC(=N)C(C)C.O
Barrier: 53.1 ± 0.7 kcal/mol
Reaction energy: 6.0 ± 0.7 kcal/mol

Reactant: CC(C)OC(N)(O)C(C)C
Product: CC(C)OC(N)=O.CCC
Barrier: 80.0 ± 0.7 kcal/mol
Reaction energy: -9.8 ± 0.7 kcal/mol

Reactant: CC(C)OC(N)(O)C(C)C
Product: CC(C)OC(=N)O.CCC
Barrier: 93.9 ± 0.7 kcal/mol
Reaction energy: 8.1 ± 0.7 kcal/mol

Reactant: CC(C)OC(N)(O)C(C)C
Product: CCCOC(N)(O)C(C)C
Barrier: 136.6 ± 0.9 kcal/mol
Reaction energy: 3.0 ± 0.7 kcal/mol

* * *

Reactant: CC=C=C1CC=C1F
Product: C=CC(F)=C=C=CC
Barrier: 36.0 ± 0.6 kcal/mol
Reaction energy: -1.5 ± 0.6 kcal/mol

Reactant: CC=C=C1CC=C1F
Product: C=CC#CC/C=C/F
Barrier: 73.7 ± 0.6 kcal/mol
Reaction energy: -5.2 ± 0.6 kcal/mol

Reactant: CC=C=C1CC=C1F
Product: CC#CC1=C(F)CC1
Barrier: 76.5 ± 0.6 kcal/mol
Reaction energy: -6.5 ± 0.6 kcal/mol

Reactant: CC=C=C1CC=C1F
Product: C/C=C\C1=C(F)C=C1
Barrier: 79.0 ± 0.6 kcal/mol
Reaction energy: 20.3 ± 0.6 kcal/mol

Reactant: CC=C=C1CC=C1F
Product: FC1=C(C2=CC2)CC1
Barrier: 85.2 ± 0.6 kcal/mol
Reaction energy: 15.2 ± 0.6 kcal/mol

* * *

Reactant: N=CC1CCN1NCF
Product: C=NN1CCC1C=N.F
Barrier: 40.8 ± 0.6 kcal/mol
Reaction energy: 8.0 ± 0.6 kcal/mol

Reactant: N=CC1CCN1NCF
Product: CCC(C=N)/N=N/CF
Barrier: 53.5 ± 2.1 kcal/mol
Reaction energy: -7.8 ± 0.6 kcal/mol

* * *

Reactant: CC1(C)BN=CC1
Product: BN=CC=C(C)C
Barrier: 56.1 ± 0.5 kcal/mol
Reaction energy: 5.9 ± 0.5 kcal/mol

Reactant: CC1(C)BN=CC1
Product: B=NCC=C(C)C
Barrier: 65.1 ± 0.5 kcal/mol
Reaction energy: 4.7 ± 0.5 kcal/mol

Reactant: CC1(C)BN=CC1
Product: CC1(C)BNC=C1
Barrier: 65.9 ± 0.5 kcal/mol
Reaction energy: -18.8 ± 0.5 kcal/mol

Reactant: CC1(C)BN=CC1
Product: [C-]#[N+]BC(C)(C)C
Barrier: 80.1 ± 0.5 kcal/mol
Reaction energy: 4.6 ± 0.5 kcal/mol

Reactant: CC1(C)BN=CC1
Product: C[C@]12BN[C@H](C1)C2
Barrier: 99.1 ± 0.5 kcal/mol
Reaction energy: 1.6 ± 0.5 kcal/mol

* * *

Reactant: CS/N=C/C(O)SCF
Product: C=S.CS/N=C/C=O.F
Barrier: 42.2 ± 0.6 kcal/mol
Reaction energy: 28.9 ± 0.6 kcal/mol

Reactant: CS/N=C/C(O)SCF
Product: CS/N=C/C=O.FCS
Barrier: 48.1 ± 0.6 kcal/mol
Reaction energy: 14.7 ± 0.6 kcal/mol

Reactant: CS/N=C/C(O)SCF
Product: C=S.N=CC(O)SCF
Barrier: 64.1 ± 0.6 kcal/mol
Reaction energy: 20.2 ± 0.6 kcal/mol

Reactant: CS/N=C/C(O)SCF
Product: CSN/C=C(/O)SCF
Barrier: 64.5 ± 0.6 kcal/mol
Reaction energy: 5.9 ± 0.6 kcal/mol

Reactant: CS/N=C/C(O)SCF
Product: CSN=C=CSCF.O
Barrier: 78.4 ± 0.6 kcal/mol
Reaction energy: 23.3 ± 0.6 kcal/mol